Computed reactions and their energies (gas phase, no zero-point energy; products apart; machine-learned potential, ±3 kJ/mol)

reactant: CC(N)/[C:4](N)=C\[CH2:3][O:2][CH3:1]
product: C[C@@H](N)[C@@H:4](N)C=[CH2:3].[CH2:1]=[O:2]
bonds: broken C1–H5, O2–C3; formed C4–H5
reaction energy: +64 kJ/mol

reactant: COC/[CH:1]=C(\C(C)N)[NH2:2]
product: COC/[C-:1]=C(\C(C)N)[NH3+:2]
bonds: broken C1–H3; formed N2–H3
reaction energy: +262 kJ/mol

reactant: CNC(C)(C#C[NH2:1])C[NH2:2]
product: CNC(C)(C#C[NH-:1])C[NH3+:2]
bonds: broken N1–H3; formed N2–H3
reaction energy: +133 kJ/mol

reactant: CN[C:1](C)(C#[C:2]N)[CH2:3][NH2:4]
product: CN[C:1](C)=C=[CH:2]N.[CH2:3]=[NH:4]
bonds: broken C1–C3, N4–H5; formed C2–H5
reaction energy: +78 kJ/mol

reactant: C[NH:1][C:2](C)(CN)[C:3]#CN
product: C/[N:1]=[C:2](\C)CN.NC#[CH:3]
bonds: broken N1–H4, C2–C3; formed C3–H4
reaction energy: +75 kJ/mol

reactant: CNC(C)(CN)[C:1]#C[NH2:2]
product: CNC(C)(CN)[CH:1]=C=[NH:2]
bonds: broken N2–H3; formed C1–H3
reaction energy: -48 kJ/mol